Easiest computed reactions found for FC[SiH3], by partner (electronic energies, gas phase; reactants and products apart; closed-shell steps only; from a machine-learned potential)

barrier and reaction energy in kcal/mol
isoprene → C/C=C(/C)C[SiH2]CF   31.4 ± 0.6   -30.4 ± 0.6
hydrogen chloride → FC[SiH2]Cl.[H][H]   33.6 ± 0.3   -19.3 ± 0.3
borane → BF.C[SiH3]   35.3 ± 0.3   -64.2 ± 0.3
formic acid → OCO[SiH2]CF   38.2 ± 0.4   -28.1 ± 0.4
pyrrole → FC[SiH2]C1C=CCN1   38.3 ± 0.6   0.0 ± 0.6
water → O[SiH2]CF.[H][H]   40.0 ± 0.3   -17.8 ± 0.3
aniline → N[C@H]1C=C[C@H]([SiH2]CF)C=C1   43.4 ± 0.7   8.0 ± 0.7
silane → C[SiH3].F[SiH3]   59.1 ± 0.3   -59.4 ± 0.3